Calculated relative energies of isomers, kcal/mol (electronic energies, gas phase; best shapes found; ±0.8 kcal/mol)

| isomer | energy |
|---|---|
| N#CC(N)(CO)Oc1ccccc1 | 0.0 |
| N#C[C@@]1(N)OC2=CCC=C[C@H]2[C@H]1O | 13.5 |
| N#C[C@@]1(CO)N[C@@H]2CC=CC=C2O1 | 19.0 |

| isomer | energy |
|---|---|
| C=NNCOC(F)(F)F | 0.0 |
| C/N=N/COC(F)(F)F | 3.9 |
| CN/N=C/OC(F)(F)F | 4.3 |